Isomers, calculated energies in kJ/mol (gas phase, no zero-point energy; best shapes found)

| isomer | energy |
|---|---|
| C=NCOCC(C)O | 0 |
| CC1COCN(C)O1 | 88 ± 2 |
| C=C(C)ON(C)CO | 111 ± 2 |
| C/C=C/OCN(C)O | 140 ± 2 |

---

| isomer | energy |
|---|---|
| C=C1C[C@H](N)C[C@@H]1C | 0 |
| C=C[C@@]1(C)C[C@H](N)C1 | 83 ± 2 |
| C[C@H]1[C@@H]2[C@@H](N)C[C@@]21C | 110 ± 2 |
| C=C1[C@@H]([C@H](C)N)[C@@H]1C | 132 ± 2 |

---

| isomer | energy |
|---|---|
| C=C=C=CC[SiH2]O | 0 |
| OC/C=C1\[C@H]2C[Si@@H]12 | 153 ± 2 |
| OC=C=C=CC[SiH3] | 167 ± 2 |
| OCC#CC1C[SiH2]1 | 188 ± 2 |

---

| isomer | energy |
|---|---|
| C[C@]12C[C@H](CO1)[SiH2]S2 | 0 |
| CC1=CC(CO)[SiH2]S1 | 25 ± 2 |
| C=C1CC(CO)[SiH2]S1 | 40 ± 2 |
| C=C1CC([SiH2]S)CO1 | 52 ± 2 |
| CC1=[S+][SiH-]C(CO)C1 | 189 ± 2 |

---

| isomer | energy |
|---|---|
| C=CC(O)C#CCCC | 0 |
| CCCC#C[C@H]1C[C@H]1O | 16 ± 2 |
| C=CC1O/C1=C/CCC | 18 ± 2 |
| C=CC1(O)C=C1CCC | 46 ± 2 |

---

| isomer | energy |
|---|---|
| C=C1C=NBC1 | 0 |
| CB=NC#CC | 29 ± 2 |
| C=C=C=NBC | 98 ± 2 |
| C=C[C]/N=B\C | 188 ± 9 |